Computed reactions, easiest found (electronic energies, gas phase; products apart, ions in contact; closed-shell steps only)

N=C(N)CF
1. NC(N)=CF; ΔE +10.6 ± 0.3 kcal/mol, activation energy 63.3 ± 0.3 kcal/mol  ([1,3] hydrogen shift)
2. F.N=C1CN1; ΔE +42.1 ± 0.4 kcal/mol, activation energy 66.2 ± 0.4 kcal/mol  (loss of hydrogen fluoride)
3. N.N#CCF; ΔE +14.9 ± 0.4 kcal/mol, activation energy 66.2 ± 0.3 kcal/mol  (loss of ammonia)
4. F.NC1=NC1; ΔE +36.5 ± 0.3 kcal/mol, activation energy 75.7 ± 0.3 kcal/mol  (loss of hydrogen fluoride)
5. [NH-]/C([NH3+])=C\F; ΔE +56.8 ± 0.4 kcal/mol, activation energy 76.0 ± 0.3 kcal/mol  ([1,3] hydrogen shift)
6. NC1(F)CN1; ΔE +19.8 ± 0.4 kcal/mol, activation energy 81.0 ± 0.4 kcal/mol
7. [NH-]/C([NH3+])=C/F; ΔE +55.7 ± 0.3 kcal/mol, activation energy 82.3 ± 0.3 kcal/mol  ([1,3] hydrogen shift)
8. CF.N#CN; ΔE +19.4 ± 0.4 kcal/mol, activation energy 90.7 ± 2.0 kcal/mol  (loss of fluoromethane)

C[CH+]CCCO
1. CCCCC=[OH+]; ΔE -19.4 ± 0.2 kcal/mol, activation energy 7.5 ± 0.2 kcal/mol  ([1,4] hydrogen shift)
2. C[C+](C)CCO; ΔE -15.1 ± 0.2 kcal/mol, activation energy 17.1 ± 0.3 kcal/mol
3. CC(C)CC=[OH+]; ΔE -21.4 ± 0.2 kcal/mol, activation energy 22.5 ± 0.2 kcal/mol
4. CC[CH+]CCO; ΔE +0.9 ± 0.2 kcal/mol, activation energy 23.9 ± 0.2 kcal/mol

CC(C)(C)c1cncs1
1. CC1(C)CC12C=NCS2; ΔE +28.4 ± 0.6 kcal/mol, activation energy 87.0 ± 0.6 kcal/mol
2. CC(C)(C)C=C=NC=S; ΔE +44.4 ± 0.6 kcal/mol, activation energy 95.9 ± 0.6 kcal/mol

C[C+](C)C(F)F
1. CC(C)[C+](F)F; ΔE -7.2 ± 0.4 kcal/mol, activation energy 9.3 ± 0.4 kcal/mol  ([1,2] hydrogen shift)
2. C[C+](F)C(C)F; ΔE -4.5 ± 0.4 kcal/mol, activation energy 17.0 ± 0.4 kcal/mol
3. CC(C)(F)[CH+]F; ΔE +11.3 ± 0.4 kcal/mol, activation energy 17.0 ± 0.4 kcal/mol  ([1,2] shift of a group)
4. C=C(C)[CH+]F.F; ΔE -1.9 ± 0.4 kcal/mol, activation energy 30.2 ± 0.4 kcal/mol  (loss of hydrogen fluoride)